Isomers, calculated energies in kcal/mol (gas phase, electronic energies; best shapes found; ±0.6 kcal/mol)

isomer,energy
CB[C@@]1(C)C[C@H](F)CN1,0.0
C[BH2-]CC1=[NH+]CC(F)C1,11.1
C=NC(C)(BC)CCF,13.2